Calculated barriers (gas phase, electronic energies; relative to separate molecules; closed-shell steps only; ±0.6 kcal/mol)

FCC1CO1.NN
→ NNCC(O)CF: Ea = 46.3 kcal/mol

C=C(C)C(C)/C(F)=N/C
→ C=N[C@]1(F)[C@@H](C)C1(C)C: Ea = 60.5 kcal/mol
→ C=N[C@]1(F)[C@H](C)C1(C)C: Ea = 62.5 kcal/mol
→ C#CC.C/C=C(/F)NC: Ea = 72.3 kcal/mol
→ C=C(C)/C(C)=C(/F)NC: Ea = 72.6 kcal/mol  ([1,3] hydrogen shift)

O=C(O)CC1CO1.S
→ OC(O)(S)CC1CO1: Ea = 39.3 kcal/mol  (addition)
→ O=C(O)CC(O)CS: Ea = 49.4 kcal/mol
→ O=CCC1CO1.OS: Ea = 104.2 kcal/mol